Calculated start, saddle point and product (gas phase, electronic energies; from a machine-learned potential, ±0.014 eV)

C=C(C)[C@H]1CC[C@@H]1O → CC(C)=CCCC=O

Start (Å)
C 0.68 0.90 -1.24
C 0.95 2.01 -0.19
C 0.27 1.11 0.84
C 0.56 -0.11 -0.07
O 0.83 1.14 2.13
C -0.40 -1.25 -0.08
C -1.75 -1.02 -0.69
C -0.07 -2.42 0.47
H -0.28 1.06 -1.74
H 1.44 0.71 -1.99
H 2.02 2.07 0.04
H 0.55 3.00 -0.36
H -0.81 1.32 0.87
H 1.56 -0.46 0.20
H 0.34 0.53 2.68
H -1.67 -0.86 -1.76
H -2.24 -0.14 -0.27
H -2.40 -1.88 -0.52
H 0.92 -2.58 0.89
H -0.77 -3.25 0.52

Saddle point (Å), 1.78 eV above the start
C 0.66 1.05 -1.38
C 1.00 1.94 -0.16
C 0.17 1.05 0.78
C 0.64 -0.16 -0.45
O 0.44 0.63 1.97
C -0.30 -1.14 -0.10
C -1.69 -1.13 -0.66
C -0.00 -1.79 1.12
H -0.33 1.28 -1.77
H 1.37 1.02 -2.19
H 2.06 1.87 0.08
H 0.69 2.98 -0.19
H -0.89 1.23 0.56
H 1.64 -0.37 -0.08
H 0.14 -0.64 1.83
H -1.66 -1.19 -1.75
H -2.22 -0.21 -0.40
H -2.27 -1.97 -0.29
H 1.02 -2.12 1.26
H -0.75 -2.46 1.54

Product (Å), -0.50 eV from the start
C 0.58 0.93 -1.10
C 0.96 2.11 -0.19
C 0.05 2.18 1.00
C 0.77 -0.38 -0.42
O 0.42 2.29 2.15
C -0.20 -1.22 -0.05
C -1.66 -0.96 -0.32
C 0.11 -2.50 0.67
H -0.45 1.05 -1.43
H 1.20 0.98 -2.00
H 1.99 2.03 0.16
H 0.85 3.05 -0.74
H -1.03 2.13 0.77
H 1.79 -0.65 -0.17
H -0.39 -2.52 1.64
H -1.86 -0.79 -1.38
H -2.02 -0.08 0.22
H -2.27 -1.81 -0.01
H 1.18 -2.63 0.82
H -0.27 -3.36 0.11

Changing bonds at start, saddle and product (Å; atoms numbered as listed): C3–C4 1.55, 1.78, 3.02; O5–H15 0.96, 1.31, 4.91; C8–H15 3.71, 1.35, 1.09